Easiest reactions found, calculated (gas phase, electronic energies; reactants and products apart)

Reactions of C#CCCOC(=O)OC.C#N
1. COC(=O)OCC=C=CC=N; barrier 147 ± 3 kJ/mol, ΔE = -46 ± 3 kJ/mol
2. C=NC=C=CCOC(=O)OC; barrier 186 ± 3 kJ/mol, ΔE = -8 ± 3 kJ/mol
3. C#CCC(C=N)OC(=O)OC; barrier 401 ± 4 kJ/mol, ΔE = -34 ± 3 kJ/mol

* * *

Reactions of COC(=O)OCCO.[SiH4]
1. COC(O[SiH3])OCCO; barrier 178 ± 3 kJ/mol, ΔE = -80 ± 3 kJ/mol
2. CO[SiH3].O=COCCO; barrier 208 ± 3 kJ/mol, ΔE = -74 ± 3 kJ/mol
3. C.O=C(O[SiH3])OCCO; barrier 324 ± 3 kJ/mol, ΔE = -175 ± 3 kJ/mol
4. COC(=O)OCC(O)[SiH3].[H][H]; barrier 356 ± 3 kJ/mol, ΔE = +39 ± 3 kJ/mol
5. O=C(OC[SiH3])OCCO.[H][H]; barrier 365 ± 3 kJ/mol, ΔE = +39 ± 3 kJ/mol

* * *

Reactions of COC(=O)OCC#N.Cl
1. COC(O)(Cl)OCC#N; barrier 115 ± 3 kJ/mol, ΔE = +44 ± 3 kJ/mol
2. COC(=O)OCC(=N)Cl; barrier 164 ± 3 kJ/mol, ΔE = -32 ± 3 kJ/mol
3. CO.N#CCOC(=O)Cl; barrier 171 ± 3 kJ/mol, ΔE = +66 ± 3 kJ/mol
4. COC(=O)Cl.N#CCO; barrier 179 ± 3 kJ/mol, ΔE = +45 ± 3 kJ/mol
5. COC(=O)O.N#CCCl; barrier 263 ± 3 kJ/mol, ΔE = -14 ± 3 kJ/mol

* * *

Reactions of C=CC(OC=N)C1CCC1
1. O=CNC/C=C/C1CCC1; barrier 174 ± 3 kJ/mol, ΔE = -67 ± 3 kJ/mol
2. C=CC=C1CCC1.NC=O; barrier 219 ± 3 kJ/mol, ΔE = 0 ± 3 kJ/mol
3. C[C@@H]1N=CO[C@H]1C1CCC1; barrier 239 ± 3 kJ/mol, ΔE = -79 ± 3 kJ/mol
4. C/C=C/OC=N.C1=CCC1; barrier 267 ± 3 kJ/mol, ΔE = +118 ± 3 kJ/mol
5. C#N.C=CC(O)C1CCC1; barrier 287 ± 3 kJ/mol, ΔE = +52 ± 3 kJ/mol
6. N=CO[C@@H]1CC[C@@H]2CC[C@@H]21; barrier 442 ± 3 kJ/mol, ΔE = -82 ± 3 kJ/mol

* * *

Reactions of C=C1C(OC)=C(C)C1C
1. C=C=C(OC)/C(C)=C/C; barrier 171 ± 2 kJ/mol, ΔE = +37 ± 2 kJ/mol
2. COC1=C(C)[C@@H]2C[C@]12C; barrier 336 ± 9 kJ/mol, ΔE = +78 ± 2 kJ/mol
3. CO[C@@]12C[C@@H]1C(C)=C2C; barrier 337 ± 8 kJ/mol, ΔE = +93 ± 2 kJ/mol
4. COC1=C2[C@@H](C)[C@@]2(C)C1; barrier 400 ± 2 kJ/mol, ΔE = +210 ± 2 kJ/mol

* * *

Reactions of C=C=C(F)NS.CCCOC=N
1. C=C(/C(F)=N\S)C(N)OCCC; barrier 90 ± 4 kJ/mol, ΔE = -156 ± 4 kJ/mol
2. C=C(NCOCCC)/C(F)=N/S; barrier 164 ± 4 kJ/mol, ΔE = -175 ± 4 kJ/mol
3. C#C[C@@](F)(NS)[C@@H](N)OCCC; barrier 167 ± 4 kJ/mol, ΔE = -64 ± 4 kJ/mol

* * *

Reactions of C=CNOC#CCC
1. CCC(=C=O)CC=N; barrier 22 ± 2 kJ/mol, ΔE = -322 ± 2 kJ/mol

* * *

Reactions of CC1=C(CCl)CCCC1
1. C=C1CCCCC1=C.Cl; barrier 184 ± 3 kJ/mol, ΔE = +79 ± 3 kJ/mol
2. C=CCC(CCl)C(=C)C; barrier 376 ± 3 kJ/mol, ΔE = +100 ± 3 kJ/mol